Lowest calculated barriers found (gas phase, electronic energies; products apart; ±0.4 kcal/mol)

reactant: C#CCCC(=O)/C=C\O
product: C#CCC/C(O)=C/C=O
barrier: 4.5 kcal/mol
reaction energy: +1.1 kcal/mol

reactant: C#CCCC(=O)/C=C\O
product: C=C=COC(=C)/C=C\O
barrier: 55.8 kcal/mol
reaction energy: +28.7 kcal/mol

reactant: C#CCCC(=O)/C=C\O
product: C#CCC.O=C=CC=O
barrier: 67.1 kcal/mol
reaction energy: +26.4 kcal/mol

reactant: C#CCCC(=O)/C=C\O
product: C#CCCC(=O)CC=O
barrier: 70.4 kcal/mol
reaction energy: +5.8 kcal/mol

reactant: C#CCCC(=O)/C=C\O
product: OC1C=C2CCC(=C1)O2
barrier: 73.4 kcal/mol
reaction energy: +43.4 kcal/mol

reactant: C#CCCC(=O)/C=C\O
product: O/C=C\C1CC=C=CO1
barrier: 81.4 kcal/mol
reaction energy: +39.6 kcal/mol